Cycloaddition, calculated barrier (gas phase, electronic energies; relative to separate molecules; ±0.02 eV)

(barrier; eV)
- COc1ccc(C2CO2)cc1.O=[O+][O-] → CO[C@@]12C=CC([C@@H]3CO3)=C[C@@H]1OOO2: 0.42
- Cc1ccc(C2CO2)cc1.O=[O+][O-] → C[C@@]12C=CC([C@@H]3CO3)=C[C@@H]1OOO2: 0.45
- Cc1ccc(C2CO2)cc1.O=[O+][O-] → CC1=CC=C([C@@H]2CO2)[C@H]2OOO[C@@H]12: 0.51
- O=[O+][O-].c1ccc(CC2CO2)cc1 → C1=C[C@@H]2OOO[C@@H]2C(C[C@H]2CO2)=C1: 0.52
- C=[N+](C)[O-].Clc1ccc(C2CO2)cc1 → CN1C[C@@H]2C([C@@H]3CO3)=CC=C(Cl)[C@@H]2O1: 0.95
- C#[N+][O-].c1cc(C2CO2)ccn1 → C1=C[C@@]2([C@@H]3CO3)C=NO[C@H]2C=N1: 1.08